Computed reactions, easiest found (gas phase, electronic energies; reactants and products apart; closed-shell steps only; ±0.5 kcal/mol)

CC(C)NC(=O)N(C)C

| product | barrier (kcal/mol) | reaction energy (kcal/mol) | kind |
|---|---|---|---|
| CC(C)/N=C(/O)N(C)C | 47 | 20 | [1,3] hydrogen shift |
| CC(C)NC1(O)CN1C | 79 | 41 |  |
| C=CC.CN(C)C(N)=O | 85 | 21 | loss of propene |
| C=NC.CC(C)NC=O | 102 | 30 |  |

O=C=C(CN=O)C1(S)C=CO1

| product | barrier (kcal/mol) | reaction energy (kcal/mol) | kind |
|---|---|---|---|
| O=CC1C(=O)C(CN=O)=C1S | 12 | -30 | [2,6] sigmatropic shift |

CC(Cl)SC(=O)F

| product | barrier (kcal/mol) | reaction energy (kcal/mol) | kind |
|---|---|---|---|
| C=CCl.OC(F)=S | 55 | 34 |  |
| C=CSC(=O)F.Cl | 56 | 18 | loss of hydrogen chloride |
| CC(Cl)C(=O)SF | 60 | 21 |  |
| CC=S.O=C(F)Cl | 60 | 27 |  |
| CC(Cl)OC(F)=S | 64 | 15 | [1,3] shift of a group |
| C=CCl.O=C(F)S | 69 | 25 |  |
| CC(F)Cl.O=C=S | 72 | -2 |  |
| CC(=S)Cl.O=CF | 88 | 22 |  |

C=C=C(S)C1=C(C)N1

| product | barrier (kcal/mol) | reaction energy (kcal/mol) | kind |
|---|---|---|---|
| C=C/C(S)=C1N=C\1C | 32 | -38 | [1,5] hydrogen shift |

CSC(=O)N1[C@@H]2B(N)[C@@H]21

| product | barrier (kcal/mol) | reaction energy (kcal/mol) | kind |
|---|---|---|---|
| CSC(=O)/N=C/C=BN | 34 | -21 |  |
| CSC(=O)N1CC1B=N | 64 | -13 |  |

C1=C[C@@H]2N[C@@H]2S1.C[SiH](O)PO

| product | barrier (kcal/mol) | reaction energy (kcal/mol) | kind |
|---|---|---|---|
| C[Si@@H](O)P(O)[C@@H]1C[C@@H]2N[C@@H]2S1 | 33 | -24 | addition |
| C[Si@@H](O)P(O)[C@@H]1CS[C@H]2N[C@H]21 | 35 | -26 | addition |

CCC1C/C1=C/C=O

| product | barrier (kcal/mol) | reaction energy (kcal/mol) | kind |
|---|---|---|---|
| C=C1C=COC1CC | 32 | -21 | [1,5] shift of a group |
| C=C(/C=C\O)/C=C/C | 36 | -11 |  |
| CCC1=C(/C=C\O)C1 | 44 | 16 | [1,5] hydrogen shift |
| CCC1CC1=C=CO | 73 | 25 | [1,3] hydrogen shift |
| C=C.O=CCC1=CC1 | 75 | 47 | loss of ethylene |

C=NNC#CCN

| product | barrier (kcal/mol) | reaction energy (kcal/mol) | kind |
|---|---|---|---|
| C=NN=C=[C-]C[NH3+] | 51 | 39 | [1,5] hydrogen shift |
| C[N-]NC#CC=[NH2+] | 60 | 24 | [1,6] hydrogen shift |
| C1#CNNCNC1 | 72 | 23 |  |
| C=NN1C=C1CN | 73 | 28 |  |